Lowest calculated barriers found (gas phase, no zero-point energy; reactants and products apart; closed-shell steps only; machine-learned potential)

# CC(/C=N\C1CC1)CN
→ C[C@H](CN)[C@@H]1CCC=N1: Ea = 56.6 ± 2.1 kcal/mol   ΔE = -27.8 ± 0.6 kcal/mol
→ C=CC/N=C\C(C)CN: Ea = 63.1 ± 2.1 kcal/mol   ΔE = -1.5 ± 0.6 kcal/mol
→ C=C(C)/C=N\C1CC1.N: Ea = 65.9 ± 0.6 kcal/mol   ΔE = 13.7 ± 0.6 kcal/mol
→ C/C=C/N=C1CC1.CN: Ea = 67.5 ± 0.6 kcal/mol   ΔE = 32.8 ± 0.6 kcal/mol


# CCP12=CC1=C2C(C)N
→ CC/P=C\C#CC(C)N: Ea = 13.5 ± 0.6 kcal/mol   ΔE = -34.0 ± 0.7 kcal/mol
→ C#C/C(=P\CC)C(C)N: Ea = 15.8 ± 0.6 kcal/mol   ΔE = -33.8 ± 0.6 kcal/mol
→ C#C/C(=P/CC)C(C)N: Ea = 17.4 ± 0.6 kcal/mol   ΔE = -31.9 ± 0.7 kcal/mol
→ CC/P=C/C#CC(C)N: Ea = 18.1 ± 0.6 kcal/mol   ΔE = -33.1 ± 0.6 kcal/mol


# N#Cc1ccc(COC(=O)OCN)cc1
→ C=N.N#Cc1ccc(COC(=O)O)cc1: Ea = 37.4 ± 1.1 kcal/mol   ΔE = 18.4 ± 1.1 kcal/mol


# CCN(COCBr)OC
→ CC/N=C\OCBr.CO: Ea = 61.4 ± 0.6 kcal/mol   ΔE = -20.4 ± 0.6 kcal/mol
→ CC/N=C/OCBr.CO: Ea = 61.7 ± 0.6 kcal/mol   ΔE = -20.1 ± 0.6 kcal/mol
→ C=NOC.CCOCBr: Ea = 87.7 ± 0.7 kcal/mol   ΔE = 12.8 ± 0.6 kcal/mol
→ CCNC(OC)OCBr: Ea = 87.8 ± 0.6 kcal/mol   ΔE = -38.0 ± 0.6 kcal/mol


# C1[C@H]2O[C@@H]12.F[C@H]1S[C@H]2P[C@@H]12
→ F[C@H]1S[C@@H]2[C@H]1P[C@H]1C[C@@H]2O1: Ea = 43.2 ± 2.1 kcal/mol   ΔE = -80.0 ± 0.7 kcal/mol


# C[C@H]1CO[C@]1(N)S
→ CC(CO)C(N)=S: Ea = 27.9 ± 0.5 kcal/mol   ΔE = -23.0 ± 0.5 kcal/mol
→ C[C@H]1CO[C@]1([NH3+])[S-]: Ea = 33.4 ± 0.5 kcal/mol   ΔE = 22.0 ± 0.5 kcal/mol
→ CC1COC1=N.S: Ea = 34.3 ± 0.5 kcal/mol   ΔE = 8.3 ± 0.5 kcal/mol
→ C/C=C(\N)S.C=O: Ea = 40.3 ± 0.5 kcal/mol   ΔE = 15.1 ± 0.5 kcal/mol
→ CC(CO)C(=N)S: Ea = 53.2 ± 0.5 kcal/mol   ΔE = -12.4 ± 0.5 kcal/mol
→ C=CC.NC(=O)S: Ea = 58.9 ± 0.5 kcal/mol   ΔE = -10.7 ± 0.5 kcal/mol
→ CCCOC(N)=S: Ea = 61.6 ± 0.5 kcal/mol   ΔE = -24.5 ± 0.5 kcal/mol